Calculated reaction energies (electronic energies, gas phase; products apart; ±0.5 kcal/mol)

C=C1C(SC)P1C

| product | reaction energy (kcal/mol) | kind |
|---|---|---|
| C=PC(=C)CSC | -4.5 |  |
| C=S.CC1=CP1C | 31.0 |  |
| C#CC(PC)SC | 9.2 |  |
| C=CC(P=C)SC | -0.8 |  |
| C=C1C(C)P1SC | -10.1 |  |